Isomers, calculated energies in eV (gas phase, no zero-point energy; best shapes found; from a machine-learned potential, ±0.03 eV)

C=C1C(=O)C[C@H](N)C[C@H]1C < C=C(C(C)=O)C(C)CC=N < C=C(C(=O)CC=N)C(C)C < C[C@@H]1C[C@@]2(N)CC(=O)[C@@]12C < C=C(O)C(=C)C(C)CC=N < CC1=C([O-])CC(=[NH2+])CC1C
0.00, 0.62, 0.63, 0.94, 1.13, 1.39